Calculated reactions, lowest barriers found (gas phase, electronic energies; reactants and products apart; closed-shell steps only; machine-learned potential)

{"reactant": "CC12C/C(=N\\O)CCP1C2", "reactions_ev": [{"product": "CC12C=C([N-][OH2+])CCP1C2", "barrier": 2.71, "reaction_energy": 2.69, "error": 0.03, "type": "[1,4] hydrogen shift"}, {"product": "CC1CP=CC/C(=N/O)C1", "barrier": 2.95, "reaction_energy": 0.23, "error": 0.09}]}

* * *

{"reactant": "C[C@]1([C@@H]2C=CNC2)N[C@H]1N", "reactions_ev": [{"product": "C[C@H](/N=C/N)[C@@H]1C=CNC1", "barrier": 3.02, "reaction_energy": -0.81, "error": 0.03}]}

* * *

{"reactant": "CCO[C@H](C=C=O)[C@@H](C)O", "reactions_ev": [{"product": "CC(O)/C=C/C=O.CC=O", "barrier": 2.15, "reaction_energy": 0.26, "error": 0.02, "type": "loss of acetaldehyde"}, {"product": "CC=O.CCO/C=C\\C=O", "barrier": 2.79, "reaction_energy": 0.57, "error": 0.02, "type": "loss of acetaldehyde"}, {"product": "C=CC(C=C=O)OCC.O", "barrier": 3.19, "reaction_energy": 0.79, "error": 0.02, "type": "loss of water"}]}

* * *

{"reactant": "CCPN(F)NS/C=C/O", "reactions_ev": [{"product": "CCP/N=N/S/C=C/O.F", "barrier": 0.51, "reaction_energy": -1.41, "error": 0.03, "type": "loss of hydrogen fluoride"}, {"product": "CC[PH](F)=NNS/C=C/O", "barrier": 0.51, "reaction_energy": -2.34, "error": 0.03, "type": "[1,2] shift of a group"}]}

* * *

{"reactant": "C=C1CN(CC)C1C", "reactions_ev": [{"product": "C=CC(=C)CNCC", "barrier": 2.93, "reaction_energy": -0.3, "error": 0.02}, {"product": "C=C1C[NH+]([CH-]C)C1C", "barrier": 3.65, "reaction_energy": 2.67, "error": 0.02, "type": "[1,2] hydrogen shift"}]}

* * *

{"reactant": "C=C(C)C1(C)CSN1", "reactions_ev": [{"product": "C=C(C)C(C)=N.C=S", "barrier": 2.17, "reaction_energy": 0.28, "error": 0.09, "type": "retro-[2+2] cycloaddition"}, {"product": "C=C(C)C1(C)[CH-]S[NH2+]1", "barrier": 3.43, "reaction_energy": 2.79, "error": 0.03, "type": "hydrogen shift"}]}

* * *

{"reactant": "CC/C(=C/CO)N(CC)CCl", "reactions_ev": [{"product": "CC/C(=C/C=O)N(C)CC.Cl", "barrier": 1.61, "reaction_energy": 0.29, "error": 0.03, "type": "loss of hydrogen chloride"}, {"product": "C/C=C(\\[CH-]CO)[NH+](CC)CCl", "barrier": 3.23, "reaction_energy": 2.41, "error": 0.03, "type": "[1,3] hydrogen shift"}, {"product": "C=C.CC/C(=C/CO)NCCl", "barrier": 3.64, "reaction_energy": 0.82, "error": 0.03, "type": "loss of ethylene"}, {"product": "CC/C(=N/CCl)C(CC)CO", "barrier": 3.69, "reaction_energy": -0.19, "error": 0.09, "type": "[1,3] shift of a group"}]}

* * *

{"reactant": "C=C(O)N=C=N.NCC(=O)CCl", "reactions_ev": [{"product": "N=C1N=C(O)CC(CN)(CCl)O1", "barrier": 0.45, "reaction_energy": -1.92, "error": 0.04, "type": "[4+2] cycloaddition"}, {"product": "N=C/N=C(\\O)CNCC(=O)CCl", "barrier": 3.05, "reaction_energy": -1.18, "error": 0.04, "type": "addition"}]}

* * *

{"reactant": "C/C(=C/P)N(N)C=N", "reactions_ev": [{"product": "C/C(=C/[PH-])N(N)C=[NH2+]", "barrier": 1.07, "reaction_energy": 0.67, "error": 0.02, "type": "[1,6] hydrogen shift"}, {"product": "C#N.C/C(CP)=N\\N", "barrier": 1.75, "reaction_energy": 0.11, "error": 0.02, "type": "loss of hydrogen cyanide"}, {"product": "C/C(C=P)=N\\N.C=N", "barrier": 2.45, "reaction_energy": 0.74, "error": 0.02}, {"product": "CC1(CP)N=CN1N", "barrier": 3.83, "reaction_energy": 0.39, "error": 0.02}]}

* * *

{"reactant": "C=CC(=N)SC.O=C1C=C1", "reactions_ev": [{"product": "CSC1=CC[C@H]2C(=O)[C@H]2N1", "barrier": 0.86, "reaction_energy": -1.51, "error": 0.03, "type": "[4+2] cycloaddition"}, {"product": "CSC(=N)[C@H]1C[C@H]2C=C2O1", "barrier": 1.3, "reaction_energy": 0.37, "error": 0.03, "type": "[4+2] cycloaddition"}, {"product": "C=C=C(NC1CC1=O)SC", "barrier": 1.66, "reaction_energy": 0.03, "error": 0.03, "type": "addition"}, {"product": "CSC1=CCOC2(C=C2)N1", "barrier": 1.77, "reaction_energy": -0.47, "error": 0.03, "type": "[4+2] cycloaddition"}, {"product": "CS/C(N)=C/CC1=CC1=O", "barrier": 1.81, "reaction_energy": -1.02, "error": 0.09, "type": "addition"}]}

* * *

{"reactant": "C#CC(CC)(CC)CC", "reactions_ev": [{"product": "C=C.C=C=C(CC)CC", "barrier": 2.47, "reaction_energy": 1.0, "error": 0.02, "type": "loss of ethylene"}, {"product": "C#C.CC=C(CC)CC", "barrier": 4.21, "reaction_energy": 1.12, "error": 0.02, "type": "loss of acetylene"}, {"product": "C=C1C(C)C1(CC)CC", "barrier": 4.33, "reaction_energy": 0.11, "error": 0.02}]}

* * *

{"reactant": "C/[N+](=C/CN)C(C)(C)C", "reactions_ev": [{"product": "CCC(C)(C)/[NH+]=C\\CN", "barrier": 3.83, "reaction_energy": -0.15, "error": 0.03}]}